Substituent effects on [R]C(F)CC(=C)C (loss of hydrogen fluoride), calculated (gas phase, electronic energies; products apart; closed-shell steps only; lowest routes found; ±3 kJ/mol)

R = trifluoromethyl: C=C(C)CC(F)C(F)(F)F → C=C(C)/C=C/C(F)(F)F.F

R,barrier / kJ/mol,reaction energy / kJ/mol
methoxymethyl,258,+43
trifluoromethoxy,268,+63
ethynyl,245,+14
trifluoromethyl,269,+31
H,251,+36